Loss of methanethiol, calculated (gas phase, electronic energies; products apart; closed-shell steps only; ±3 kJ/mol)

(barrier, reaction energy; kJ/mol)
CO[C@@](S)(SC)[C@@H](C)O>>CO/C(S)=C(\C)O.CS  254  76
C=NOC(C)(NCC)SC>>C=NO/C(C)=N\CC.CS  159  53
CCC(C#CCC=N)SC>>CCC=C=C=CC=N.CS  258  114
C/N=C(/O)C(=S)SC>>C=NC(O)=C=S.CS  314  205
CSC(N)(NO)C(C)(C)ON>>CC(C)(ON)/C(N)=N\O.CS  173  17
CS[C@@H](C)C[C@@](N)(O)CF>>C/C=C/C(N)(O)CF.CS  296  92